Computed activation energies (gas phase, electronic energies; closed-shell steps only; from a machine-learned potential)

Start: C=CC1CCCNN1
1. C=CC1CC[CH-]N[NH2+]1; barrier 310 ± 2 kJ/mol
2. C[C@@H]1[C@H]2CC[C@@H]1NN2; barrier 376 ± 3 kJ/mol
3. C1=NNCCC1.C=C; barrier 379 ± 2 kJ/mol
4. C=C/C=N\NCCC; barrier 476 ± 2 kJ/mol
5. C=C/C=N/NCCC; barrier 482 ± 2 kJ/mol

Start: CC[C@H]1OC[Si@@H](S)[C@@]1(F)S
1. CC[C@H]1OC[Si@@H](S)C1=S.F; barrier 188 ± 3 kJ/mol
2. CC[C@@H](OC)[C@](F)(S)[SiH]=S; barrier 231 ± 3 kJ/mol
3. CC[C@@H](OC[SiH]=S)[C@H](F)S; barrier 248 ± 3 kJ/mol
4. CCC(OC[SiH2]S)C(F)=S; barrier 267 ± 3 kJ/mol
5. CCC1OC[Si](S)=C1S.F; barrier 269 ± 3 kJ/mol
6. C/C=C/[C@](F)(S)[Si@H](S)CO; barrier 286 ± 3 kJ/mol

Start: CCC(O)(C=N)C(=C=S)C[SiH3]
1. CCC1(O)C=[NH+]C([S-])=C1C[SiH3]; barrier 45 ± 3 kJ/mol
2. CC[C@]1(O)/C(=C/[SiH3])C(=S)[C@H]1N; barrier 196 ± 3 kJ/mol
3. CCC1(C=N)OC(S)=C1C[SiH3]; barrier 247 ± 3 kJ/mol
4. C/C=C(/C=N)C(=C=S)C[SiH3].O; barrier 314 ± 3 kJ/mol

Start: C=C([C@H](C)S)[C@](C)(N)[C@H](C)N
1. C[C@H](N)[C@@](C)(N)[C@]1(C)S[C@H]1C; barrier 231 ± 3 kJ/mol

Start: CC1=N[C@H](C)C[C@H]1O
1. CC1=CCC(C)=N1.O; barrier 299 ± 2 kJ/mol
2. C/C(C=O)=N/C(C)C; barrier 364 ± 2 kJ/mol

Start: C=C(NNC)C(C)NC
1. C=N.CNC(C)C(C)=N; barrier 166 ± 3 kJ/mol
2. C=C(N)C(C)NC.C=N; barrier 333 ± 3 kJ/mol
3. C=C=NNC.C[CH-][NH2+]C; barrier 372 ± 3 kJ/mol
4. CNC(C)C(=N)CCN; barrier 386 ± 9 kJ/mol

Start: NCC(O)PCl
1. NC/C=P\Cl.O; barrier 196 ± 2 kJ/mol
2. NC/C=P/Cl.O; barrier 205 ± 2 kJ/mol
3. NCPC(O)Cl; barrier 220 ± 2 kJ/mol
4. Cl.NCC1OP1; barrier 230 ± 2 kJ/mol
5. Cl.NCC(O)=P; barrier 257 ± 2 kJ/mol
6. NCC=[PH](O)Cl; barrier 288 ± 2 kJ/mol
7. N/C=C\PCl.O; barrier 310 ± 2 kJ/mol
8. NCC(=O)PCl.[H][H]; barrier 383 ± 2 kJ/mol
9. CN.O=CPCl; barrier 428 ± 2 kJ/mol

Start: C#CC(O)COP(=O)(O)O
1. C#CC1COP(O)(O)(O)O1; barrier 98 ± 3 kJ/mol
2. C#CC(=C)O.O=P(O)(O)O; barrier 220 ± 3 kJ/mol
3. OP1(O)(O)OC=C=CCO1; barrier 259 ± 3 kJ/mol
4. OP12(O)OC=CC(CO1)O2; barrier 365 ± 3 kJ/mol